Computed reactions, easiest found (gas phase, no zero-point energy; products apart; from a machine-learned potential)

reaction, barrier, reaction energy (kJ/mol)
NCC1=C[C@@H]2C=CC[C@H]1C2 -> C=C[C@@H]1[C@@H]2CC=C(CN)[C@H]12 | 191 ± 3 | 90 ± 3
NCC1=C[C@@H]2C=CC[C@H]1C2 -> NC[C@]12C[C@@H]3C=CC[C@H]1[C@@H]32 | 378 ± 9 | 101 ± 3
C[C@@H](N)CO[C@@H](O)Br -> Br.CC(N)COC=O | 64 ± 2 | -6 ± 2
C[C@@H](N)CO[C@@H](O)Br -> CC(N)CO.O=CBr | 193 ± 2 | 41 ± 2
C[C@@H](N)CO[C@@H](O)Br -> C/C=C\OC(O)Br.N | 313 ± 2 | 67 ± 2
C[C@@H](N)CO[C@@H](O)Br -> C=CCOC(O)Br.N | 355 ± 2 | 90 ± 2
C[C@@H](N)CO[C@@H](O)Br -> CC=N.COC(O)Br | 454 ± 2 | 88 ± 2